Retro-[2+2] cycloaddition, calculated barrier and reaction energy (gas phase, electronic energies; products apart; closed-shell steps only; machine-learned potential)

barrier, reaction energy in eV
C[C@H]1S[Si@@H](C)[C@H]1N=O | C/C=C\N=O.C[SiH]=S | 1.44 ± 0.02 | 1.12 ± 0.02
C[C@]1(S)N[C@@H](N)N1O | C/C(S)=N\O.N=CN | 1.65 ± 0.02 | -0.20 ± 0.02
O=C1SC(Cl)N1O | O/N=C/Cl.O=C=S | 1.92 ± 0.02 | -0.28 ± 0.02
CN1CCN1C(C)(C)S | C=NC.C=NC(C)(C)S | 1.94 ± 0.09 | -0.04 ± 0.03
O=C1SC(Cl)N1O | O=C=NO.S=CCl | 2.05 ± 0.02 | 1.34 ± 0.02
CBC#CC(=S)C1CCO1 | C=CC(=S)C#CBC.C=O | 2.14 ± 0.09 | 0.40 ± 0.03
ClC1(Cl)O[C@]2(Cl)C[C@H]12 | ClC1=CC1.O=C(Cl)Cl | 2.43 ± 0.02 | 0.88 ± 0.02
CC[C@H]1C[C@@H](O)N1 | C=CCC.N=CO | 2.74 ± 0.09 | 0.31 ± 0.02
CC#CC#COC1CCO1 | C=C.CC#CC#COC=O | 2.84 ± 0.02 | 0.04 ± 0.02
CC1=C(CON)CN1 | C=N.CC#CCON | 3.36 ± 0.09 | 1.16 ± 0.02
C=C1P(C)CC1(C)F | C=C(C)F.C=C=PC | 3.38 ± 0.09 | 1.68 ± 0.03
CC(=O)C1(CBr)CC(N=N)=N1 | C=C(CBr)C(C)=O.N#CN=N | 3.43 ± 0.03 | 0.62 ± 0.03